Calculated reactions, lowest barriers found (gas phase, electronic energies; products apart; closed-shell steps only; from a machine-learned potential)

Start: C/N=C1\[C@@H](O)CO[C@@]1(C)N

| product | barrier (eV) | reaction energy (eV) |
|---|---|---|
| C/N=C(/C(C)=N)C(O)CO | 2.27 ± 0.03 | 0.24 ± 0.03 |
| C=C(N)/C(=N/C)C(O)CO | 2.66 ± 0.03 | 0.50 ± 0.03 |
| C=NC1=CCOC1(C)N.O | 3.08 ± 0.03 | 0.55 ± 0.03 |
| C/N=C1\C=COC1(C)N.O | 3.16 ± 0.03 | 0.12 ± 0.03 |
| C=N/C(=C/O)C(C)(N)OC | 3.60 ± 0.09 | 0.74 ± 0.03 |
| C/N=C(\C=O)C(C)(N)OC | 4.00 ± 0.03 | 0.60 ± 0.03 |


Start: C=CN(CF)/C(N)=C\O

| product | barrier (eV) | reaction energy (eV) |
|---|---|---|
| C[C@@H]1N(CF)[C@]1(N)C=O | 1.69 ± 0.03 | 0.07 ± 0.03 |
| C=C[NH+](CF)/C([NH-])=C\O | 2.76 ± 0.03 | 2.13 ± 0.03 |


Start: C=CP(C)/N=C(\C)C#N

| product | barrier (eV) | reaction energy (eV) |
|---|---|---|
| CP1=CCC(C)(C#N)N=1 | 2.63 ± 0.09 | 0.73 ± 0.03 |
| C#C.C/P=N/C(C)C#N | 2.79 ± 0.03 | 1.99 ± 0.03 |
| CC1=C=NCC2N1P2C | 2.84 ± 0.03 | 2.08 ± 0.03 |


Start: C[C@@H]1CO[C@@]1(Cl)CC[SiH3]

| product | barrier (eV) | reaction energy (eV) |
|---|---|---|
| CC1CO/C1=C\C[SiH3].Cl | 1.61 ± 0.03 | 0.83 ± 0.03 |
| C/C=C(\Cl)CC[SiH3].C=O | 2.62 ± 0.03 | 0.68 ± 0.03 |
| CC(CCl)C(=O)CC[SiH3] | 2.66 ± 0.03 | -0.77 ± 0.03 |
| C=CC.O=C(Cl)CC[SiH3] | 2.71 ± 0.03 | 0.03 ± 0.03 |
| CC(C)C1(Cl)CC[SiH2]O1 | 2.83 ± 0.03 | -2.43 ± 0.03 |